Calculated reaction energies (electronic energies, gas phase; relative to separate molecules; ±0.7 kcal/mol)

product, reaction energy (kcal/mol)

**C=CSCBr.OC/C=N\O**
C[C@H](SCBr)[C@@H](CO)N=O	-10.4  (addition)
O/N=C\COCCSCBr	-14.7  (addition)